Calculated barriers for different R in [R]CC#N with vinyl alcohol (addition) (gas phase, no zero-point energy; relative to separate molecules; lowest routes found; ±0.6 kcal/mol)

R = trifluoromethyl: C=CO.N#CCC(F)(F)F → CC(O)N=C=CC(F)(F)F

| R | barrier (kcal/mol) | reaction energy (kcal/mol) |
|---|---|---|
| trifluoromethyl | 36.3 | 1.7 |
| methylsulfinyl | 36.5 | -2.1 |
| oxiranyl | 38.9 | 3.4 |
| chloro | 39.6 | 2.5 |
| methoxy | 40.2 | 5.9 |
| propargyl | 40.8 | 5.2 |
| hydroxy | 40.8 | 6.4 |
| ethyl | 41.5 | 4.7 |
| trifluoromethoxy | 41.6 | 5.2 |
| H | 41.9 | 5.3 |
| aminomethyl | 41.9 | 5.2 |
| cyanomethyl | 43.0 | 3.7 |
| fluoro | 44.1 | 6.6 |